Calculated barriers (gas phase, no zero-point energy; relative to the pair in contact; ±3 kJ/mol)

From C=[N+]([O-])[O-].FC(F)C1CS1
* O=[N+]([O-])CCC([S-])C(F)F, activation energy 53 kJ/mol
* C=[N+]([O-])OCC([S-])C(F)F, activation energy 55 kJ/mol
* O=[N+]([O-])CC(C[S-])C(F)F, activation energy 77 kJ/mol
* C=[N+]([O-])OC(C[S-])C(F)F, activation energy 92 kJ/mol
* C[N+](=O)[O-].FC(F)=CC[S-], activation energy 130 kJ/mol